Isomers, calculated energies in kcal/mol (gas phase, no zero-point energy; best shapes found)

C=C1OCCC(CCC)C1=O < C=C1OCCC(CCC)=C1O < CC1=C(O)[C@@]2(CCO1)C[C@@H]2C
0, 4 ± 1, 13 ± 1

CCC1(C)CCCO1 < CC1CCCOCC1 < CO[C@@H]1CC[C@H](C)C1 < C=C(C)CCCOC < COCC1CC1(C)C < COCC[C@@H]1C[C@@H]1C
0, 6 ± 1, 7 ± 1, 22 ± 1, 28 ± 1, 31 ± 1

C=C1C=CC(=C)C1(C)CO < C=C[C@@H]1[C@H]2C[C@@]12C(=C)CO < C=C=CC1C/C1=C(\C)CO
0, 50 ± 1, 54 ± 1

C=C=C(O)CC(C)NCC < CCNC(C)CC#CCO < CCNC(C)C/C=C1\CO1
0, 1 ± 1, 9 ± 1

N#CC(=N)[C]S < N#CC1=C(S)N1 < SC1=C=C=NN1
0, 7 ± 1, 50 ± 2

FC1=C(S)CCC1 < FC1=[S+][CH-]CCC1 < F[C@@]12CCC[C@H]1S2
0, 40 ± 1, 50 ± 1